Computed reactions, easiest found (gas phase, no zero-point energy; products apart; closed-shell steps only; from a machine-learned potential, ±0.7 kcal/mol)

CCC(C)(CSN)C(=S)CO
- C/C=C(\C)CSN.OCC=S: activation energy 62.0 kcal/mol, reaction energy 25.4 kcal/mol
- CC[C@]1(C)CSNS[C@H]1CO: activation energy 67.0 kcal/mol, reaction energy 3.5 kcal/mol

* * *

N=NC1(Cl)CC(=O)OC1=O
- N#N.O=C1CC(Cl)=C(O)O1: activation energy 14.7 kcal/mol, reaction energy -36.7 kcal/mol

* * *

C/C=C1/C[C@H](N)N(O)[C@H]1C
- C/C=C1/CC(N)=NC1C.O: activation energy 62.3 kcal/mol, reaction energy -35.6 kcal/mol
- C=C(CC)C(C)N(O)C=N: activation energy 62.7 kcal/mol, reaction energy 9.0 kcal/mol
- CC[C@@]12C[C@H](N)N(O1)[C@H]2C: activation energy 78.3 kcal/mol, reaction energy 13.6 kcal/mol
- C/C=C(\CC)CC(N)N=O: activation energy 101.2 kcal/mol, reaction energy 20.1 kcal/mol
- C/C=C(/C)C(C)N(O)C=N: activation energy 104.9 kcal/mol, reaction energy 9.1 kcal/mol